Lowest calculated barriers found (gas phase, no zero-point energy; products apart)

From C/C(O)=C/C(N)=N/N

| product | barrier (kcal/mol) | reaction energy (kcal/mol) | kind |
|---|---|---|---|
| CC(=O)/C=C(/N)NN | 4.6 ± 0.6 | +0.4 ± 0.6 | [1,5] hydrogen shift |
| CC(=O)CC(=N)NN | 72.9 ± 0.6 | +6.3 ± 0.6 |  |
| C.N/N=C(\N)C=C=O | 97.7 ± 0.6 | +26.8 ± 0.6 | loss of methane |

* * *

From CC1=NC2=C(O1)O2

| product | barrier (kcal/mol) | reaction energy (kcal/mol) | kind |
|---|---|---|---|
| CC(=O)N=C=C=O | 3.1 ± 2.1 | -70.0 ± 2.1 |  |